Computed reactions, easiest found (gas phase, no zero-point energy; reactants and products apart; closed-shell steps only)

{
 "reactant": "O=CN=C=C1CCS1",
 "reactions_ev": [
  {
   "product": "O=C=NC#CCCS",
   "reaction_energy": -0.42,
   "barrier": 2.37,
   "error": 0.03
  },
  {
   "product": "C1#C/N=C\\OSCC1",
   "reaction_energy": 1.07,
   "barrier": 2.42,
   "error": 0.09,
   "type": "[1,5] shift of a group"
  },
  {
   "product": "OC1N=C1C1=CCS1",
   "reaction_energy": 0.68,
   "barrier": 2.52,
   "error": 0.03
  }
 ]
}
{
 "reactant": "C=CN(C#CC)[SiH](C)NC",
 "reactions_ev": [
  {
   "product": "C#C.CC=C=N[SiH](C)NC",
   "reaction_energy": 1.15,
   "barrier": 2.88,
   "error": 0.03,
   "type": "loss of acetylene"
  },
  {
   "product": "C.C=CN(C#CC)[Si](C)=N",
   "reaction_energy": 1.18,
   "barrier": 4.66,
   "error": 0.03,
   "type": "loss of methane"
  }
 ]
}
{
 "reactant": "CC(CC(F)(F)F)OP(=O)(O)O",
 "reactions_ev": [
  {
   "product": "C/C=C/C(F)(F)F.O=P(O)(O)O",
   "reaction_energy": 0.74,
   "barrier": 1.87,
   "error": 0.04
  },
  {
   "product": "C=CCC(F)(F)F.O=P(O)(O)O",
   "reaction_energy": 0.75,
   "barrier": 2.05,
   "error": 0.04
  },
  {
   "product": "CC1OP(O)(O)(O)C1C(F)(F)F",
   "reaction_energy": 1.33,
   "barrier": 2.58,
   "error": 0.04
  },
  {
   "product": "CC1(CC(F)(F)F)OP1(O)(O)O",
   "reaction_energy": 2.0,
   "barrier": 2.8,
   "error": 0.04
  },
  {
   "product": "CC1CC(F)(F)OP(=O)(O)O1.F",
   "reaction_energy": 0.48,
   "barrier": 2.93,
   "error": 0.04,
   "type": "loss of hydrogen fluoride"
  },
  {
   "product": "CC(C=C(F)F)OP(=O)(O)O.F",
   "reaction_energy": 1.41,
   "barrier": 3.41,
   "error": 0.04,
   "type": "loss of hydrogen fluoride"
  }
 ]
}
{
 "reactant": "N#C[C@H](Br)C1=N[C@@H]1N",
 "reactions_ev": [
  {
   "product": "N#CC(Br)C(=N)C=N",
   "reaction_energy": -1.11,
   "barrier": 0.83,
   "error": 0.09
  },
  {
   "product": "N#C/C(Br)=C1\\[N-]C1[NH3+]",
   "reaction_energy": 1.09,
   "barrier": 1.98,
   "error": 0.02,
   "type": "[1,4] hydrogen shift"
  },
  {
   "product": "N#C/C(Br)=C(\\[NH-])C=[NH2+]",
   "reaction_energy": -0.23,
   "barrier": 2.41,
   "error": 0.09
  }
 ]
}
{
 "reactant": "C=C(N)C#CN.CPC1C=C1C",
 "reactions_ev": [
  {
   "product": "CPC1C=C1CC(N)=C=C(C)N",
   "reaction_energy": -1.17,
   "barrier": 2.58,
   "error": 0.04,
   "type": "addition"
  }
 ]
}
{
 "reactant": "CCC#COC.N#C/C=C/CN",
 "reactions_ev": [
  {
   "product": "CC=C=C(OC)C(=N)/C=C/CN",
   "reaction_energy": -0.76,
   "barrier": 1.41,
   "error": 0.04,
   "type": "addition"
  }
 ]
}
{
 "reactant": "C[C@@H]1[C@@H]2C[C@H]1[C@]2(F)Cl",
 "reactions_ev": [
  {
   "product": "C[C@H]1[C@H](Cl)[C@@]2(F)C[C@@H]12",
   "reaction_energy": -0.37,
   "barrier": 2.49,
   "error": 0.02
  }
 ]
}
{
 "reactant": "O/C(F)=N\\CS",
 "reactions_ev": [
  {
   "product": "C=NC(=O)F.S",
   "reaction_energy": 0.46,
   "barrier": 1.09,
   "error": 0.02,
   "type": "loss of hydrogen sulfide"
  }
 ]
}